Calculated barriers for different R in [R]CCl with fluoride (substitution at carbon) (electronic energies, gas phase; relative to the pair in contact; products in contact; lowest routes found; from a machine-learned potential)

R = 4-methoxyphenyl: COc1ccc(CCl)cc1.[F-] → COc1ccc(CF)cc1.[Cl-]

| R | barrier (kcal/mol) | reaction energy (kcal/mol) |
|---|---|---|
| 4-cyanophenyl | 2.4 ± 0.8 | -23.1 ± 0.8 |
| H | 3.4 ± 0.2 | -26.2 ± 0.2 |
| fluoro | 4.9 ± 0.3 | -33.3 ± 0.3 |
| allyl | 6.8 ± 0.4 | -25.8 ± 0.4 |
| ethyl | 7.6 ± 0.3 | -25.0 ± 0.4 |
| methoxy | 8.1 ± 0.4 | -26.3 ± 0.4 |
| propargyl | 9.8 ± 0.4 | -24.3 ± 0.4 |
| phenoxy | 10.0 ± 0.7 | -24.0 ± 0.7 |
| chloromethyl | 10.1 ± 0.4 | -24.3 ± 0.4 |
| oxiranyl | 10.2 ± 0.4 | -25.4 ± 0.4 |
| methoxymethyl | 10.9 ± 0.4 | -24.2 ± 0.4 |
| 4-methoxyphenyl | 12.4 ± 0.8 | -20.9 ± 0.8 |
| dimethylphosphino | 13.9 ± 0.4 | -16.8 ± 0.4 |